Calculated start, saddle point and product (gas phase, no zero-point energy; machine-learned potential, ±0.6 kcal/mol)

CC#CCO[SiH2]CF → C=C=CC.O=[SiH]CF

Reactant (Å):
C 1.3 -0.2 -1.0
O 0.5 -1.4 -1.1
Si -1.0 -1.5 -0.7
C 1.3 0.4 0.3
C 1.3 0.9 1.4
C 1.3 1.5 2.7
C -2.1 -0.4 -1.8
F -1.8 0.9 -1.6
H 2.3 -0.5 -1.3
H 0.9 0.5 -1.7
H -1.4 -2.9 -0.9
H -1.3 -1.1 0.7
H 2.2 2.2 2.9
H 0.4 2.1 2.9
H 1.4 0.7 3.5
H -3.2 -0.5 -1.5
H -2.0 -0.6 -2.8

Transition state (Å), 48.8 kcal/mol above it:
C 2.1 -0.1 -1.1
O 0.6 -1.2 -1.6
Si -0.7 -1.2 -0.8
C 1.8 0.4 0.2
C 0.8 0.4 1.0
C 0.4 0.9 2.3
C -2.1 -0.0 -1.2
F -1.7 1.3 -1.3
H 2.8 -0.9 -1.1
H 2.0 0.5 -1.9
H -1.2 -2.4 -0.2
H -0.1 -0.4 0.6
H 1.1 1.7 2.6
H -0.6 1.4 2.2
H 0.4 0.2 3.1
H -2.9 -0.1 -0.5
H -2.5 -0.3 -2.2

Product (Å), at 15.4 kcal/mol:
C 1.4 0.3 -0.7
O 0.8 -1.9 -2.6
Si -0.2 -1.3 -1.6
C 0.8 0.1 0.5
C 0.1 -0.0 1.6
C 0.4 0.7 2.9
C -1.4 0.1 -2.0
F -0.8 1.2 -2.7
H 2.3 -0.3 -0.9
H 1.1 1.0 -1.4
H -0.7 -2.0 -0.5
H -0.7 -0.8 1.6
H 1.2 1.4 2.7
H -0.5 1.3 3.2
H 0.6 0.0 3.7
H -1.9 0.5 -1.1
H -2.2 -0.3 -2.6

Bond lengths, start to saddle to product (Å; atoms in order): C1-O2 1.42, 1.89, 2.98; Si3-H12 1.47, 1.69, 3.30; C5-H12 3.39, 1.27, 1.09


CO[SiH2]Oc1ccccc1 → CO[SiH]1OC12C=CCC=C2

Reactant (Å):
C -0.7 3.0 1.4
O 0.4 2.1 1.7
Si 1.4 1.7 0.5
O 0.7 0.9 -0.7
C 0.2 -0.4 -0.7
C -0.3 -1.0 0.5
C -0.8 -2.3 0.4
C -0.8 -3.0 -0.8
C -0.3 -2.4 -1.9
C 0.2 -1.1 -1.9
H -1.2 3.2 2.4
H -1.4 2.6 0.8
H -0.3 3.9 1.0
H 2.4 0.8 1.2
H 2.0 2.9 -0.1
H -0.3 -0.4 1.4
H -1.2 -2.7 1.3
H -1.2 -4.0 -0.8
H -0.3 -2.9 -2.9
H 0.6 -0.6 -2.8

Transition state (Å), 77.1 kcal/mol above it:
C 0.3 2.6 2.0
O 0.6 1.3 1.6
Si 0.7 0.9 0.1
O -0.6 1.5 -0.9
C -0.8 0.1 -1.0
C -1.6 -0.6 -0.1
C -1.1 -1.9 0.3
C 0.2 -2.2 -0.3
C 0.3 -1.8 -1.7
C -0.1 -0.6 -2.1
H 0.8 2.8 3.0
H -0.8 2.8 2.1
H 0.8 3.4 1.4
H 0.8 -1.0 0.1
H 1.9 1.4 -0.6
H -2.4 -0.2 0.4
H -1.5 -2.5 1.0
H 0.7 -3.1 0.0
H 0.9 -2.4 -2.4
H 0.0 -0.1 -3.0

Product (Å), at 47.8 kcal/mol:
C 0.2 3.6 1.8
O -0.2 2.3 1.3
Si 0.1 1.7 -0.2
O -1.1 1.1 -1.1
C -0.2 -0.1 -0.5
C -0.9 -0.9 0.5
C -0.8 -2.2 0.5
C 0.0 -3.0 -0.5
C 0.6 -2.1 -1.6
C 0.5 -0.8 -1.6
H 0.6 3.5 2.7
H -0.7 4.2 1.8
H 0.9 4.0 1.1
H 0.8 -3.5 0.0
H 1.1 2.5 -0.8
H -1.6 -0.4 1.2
H -1.4 -2.8 1.2
H -0.6 -3.8 -1.0
H 1.1 -2.6 -2.4
H 0.9 -0.2 -2.4

Bond lengths, start to saddle to product (Å; atoms in order): Si3-H14 1.47, 1.89, 5.24; Si3-C5 2.69, 1.95, 1.81; C8-H14 5.33, 1.41, 1.10